Addition: 10 computed examples (electronic energies, gas phase; relative to separate molecules; closed-shell steps only)

(barrier, reaction energy; kcal/mol)
O=C(F)CB(O)O.Oc1ccccc1 | O=C1C=CC=C[C@@H]1O[C@@H](F)CB(O)O | 71.8 ± 1.0 | 28.4 ± 1.0
C=CC=C.CS(=O)CC(=O)F | C=CCCO[S+]([CH2-])CC(=O)F | 65.2 ± 0.8 | 15.4 ± 0.8
BO.O=C(F)CCO | OBOC(F)CCO | 18.8 ± 0.6 | -40.6 ± 0.6
O=C(F)Cc1ccc(Cl)cc1.c1ccoc1 | O=C(F)[C@@H](c1ccc(Cl)cc1)[C@H]1C=CCO1 | 52.6 ± 1.1 | -3.8 ± 1.1
C#N.O=C(F)CCl | C=NO/C(F)=C/Cl | 66.8 ± 0.5 | 52.5 ± 0.5
C=CN(C)C.O=C(F)CCl | CN(C)/C=C/C(O)(F)CCl | 40.2 ± 0.7 | -12.6 ± 0.7
N.O=C(F)Cc1ccccc1 | NC1(CC(=O)F)C=CC=CC1 | 72.6 ± 0.8 | 17.9 ± 0.8
CCCC(=O)F.CNC | CCCC(O)(F)N(C)C | 27.3 ± 0.7 | -6.0 ± 0.6
C=CC=C.O=C(F)CC(F)(F)F | C=CC(=C)C(O)(F)CC(F)(F)F | 80.9 ± 0.8 | -6.8 ± 0.8
CC(=O)OCC(=O)F.F | CC(=O)OCC(O)(F)F | 40.6 ± 0.6 | -5.0 ± 0.6